Isomers, calculated energies in kcal/mol (gas phase, electronic energies; best shapes found; ±0.6 kcal/mol)

isomer,energy
C=CCC(O)(C#N)OC,0.0
CO[C@]1(C#N)C[C@H](C)O1,5.0
C=CCN=C=C(O)OC,43.7

---

isomer,energy
N=C1COC(O)C1,0.0
COC(O)CC#N,0.7
COC(O)C=C=N,28.0